Lowest calculated barriers found (gas phase, no zero-point energy; relative to separate molecules; closed-shell steps only; ±0.8 kcal/mol)

{
 "reactant": "N=CC1=C(N)C1.NC1CCC=N1",
 "reactions_kcal_mol": [
  {
   "product": "N=C[C@]1([C@@H]2CC[C@H](N)N2)CC1=N",
   "reaction_energy": -25.3,
   "barrier": 23.1,
   "type": "addition"
  },
  {
   "product": "NC1=C([C@H](N)N[C@@H]2CCC=N2)C1",
   "reaction_energy": -11.0,
   "barrier": 49.1,
   "type": "addition"
  }
 ]
}
{
 "reactant": "C=NCCO.C=NSCC=S",
 "reactions_kcal_mol": [
  {
   "product": "C=NCCOC(S)CSN=C",
   "reaction_energy": -15.7,
   "barrier": 23.8,
   "type": "addition"
  },
  {
   "product": "C=NC[C@H](O)[C@H](S)CSN=C",
   "reaction_energy": -24.9,
   "barrier": 58.0,
   "type": "addition"
  }
 ]
}
{
 "reactant": "C=CC1C[NH+]([BH2-]C2CCOC2)O1",
 "reactions_kcal_mol": [
  {
   "product": "BN(C[C@H](O)C=C)[C@@H]1CCOC1",
   "reaction_energy": -59.6,
   "barrier": 40.2
  }
 ]
}
{
 "reactant": "CC1(C)CC/C1=N\\[SiH3]",
 "reactions_kcal_mol": [
  {
   "product": "CC1(C)CC/C1=[NH+]\\[SiH2-]",
   "reaction_energy": 30.3,
   "barrier": 68.4,
   "type": "[1,2] hydrogen shift"
  },
  {
   "product": "C=C(C)CC/C=N/[SiH3]",
   "reaction_energy": 2.0,
   "barrier": 80.4
  }
 ]
}